Easiest reactions found, calculated (gas phase, electronic energies; relative to separate molecules; products apart, ions in contact; closed-shell steps only)

From CCCC1C=C(O)NOC1=O

| product | barrier (kJ/mol) | reaction energy (kJ/mol) | kind |
|---|---|---|---|
| CCC/C=C/C(=N)O.O=C=O | 90 ± 3 | -217 ± 3 | retro-[4+2] cycloaddition |
| CCC/C=C\C(=N)O.O=C=O | 113 ± 3 | -206 ± 3 | retro-[4+2] cycloaddition |
| CCCC(C=C=O)C(=O)ON | 181 ± 3 | 25 ± 3 |  |
| CCCC1CC(=O)NOC1=O | 211 ± 3 | -84 ± 3 | [1,3] hydrogen shift |
| CCC.O=c1ccc(O)no1 | 276 ± 9 | 13 ± 3 |  |
| CCCC1C=C=NOC1=O.O | 282 ± 3 | 217 ± 3 | loss of water |
| C=CC.OC1=CC=C(O)ON1 | 283 ± 3 | 191 ± 3 | loss of propene |
| CCC[C@H]1[C@H]2C(=O)NO[C@@]12O | 329 ± 3 | 57 ± 3 |  |
| CCC/C=C\C(O)=N/OC=O | 350 ± 3 | 21 ± 3 |  |

From C=CCC(=O)C(C)=S

| product | barrier (kJ/mol) | reaction energy (kJ/mol) | kind |
|---|---|---|---|
| C=C1SC(C)CC1=O | 173 ± 2 | -88 ± 2 |  |
| C=C1SCCCC1=O | 178 ± 2 | -71 ± 2 |  |
| C=C/C=C(/O)C(C)=S | 286 ± 2 | 2 ± 2 | [1,3] hydrogen shift |
| C#C.C=C(O)C(C)=S | 291 ± 2 | 169 ± 2 | loss of acetylene |
| CC(=S)C1C=CCO1 | 301 ± 2 | 12 ± 2 |  |

From CC#C/C=C(/N)Cl

| product | barrier (kJ/mol) | reaction energy (kJ/mol) | kind |
|---|---|---|---|
| CC#CC=C=N.Cl | 200 ± 2 | 102 ± 2 | loss of hydrogen chloride |
| CC#CCC(=N)Cl | 260 ± 2 | -12 ± 2 | [1,3] hydrogen shift |
| C=C=C=CC(N)Cl | 338 ± 2 | 61 ± 2 | [1,5] hydrogen shift |
| CC=C=CC(=N)Cl | 366 ± 2 | -9 ± 2 | [1,5] hydrogen shift |

From COCCC(C)[SiH2]C

| product | barrier (kJ/mol) | reaction energy (kJ/mol) | kind |
|---|---|---|---|
| C=CC(C)[SiH2]C.CO | 298 ± 2 | 63 ± 2 | loss of methanol |
| CC[C@H](C)[Si@@H](C)OC | 323 ± 2 | -168 ± 2 |  |
| CC[C@H](C)[Si@H](C)OC | 323 ± 2 | -169 ± 2 |  |
| C=C(C)[SiH2]C.COC | 356 ± 2 | 96 ± 2 |  |
| C=O.CCC(C)[SiH2]C | 371 ± 9 | 38 ± 2 | loss of formaldehyde |
| C.COC/C=C/[SiH2]C | 384 ± 9 | 76 ± 2 | loss of methane |

From C#CCC(CO)OP(=O)(O)O

| product | barrier (kJ/mol) | reaction energy (kJ/mol) | kind |
|---|---|---|---|
| C#CCC1COP(O)(O)(O)O1 | 105 ± 3 | 32 ± 3 |  |

From N#C[C-]1[S+]2OC12F.PN1N=CN1

| product | barrier (kJ/mol) | reaction energy (kJ/mol) | kind |
|---|---|---|---|
| N#C[C@]12SO[C@@]1(F)N1[C@@H]2NN1P | 133 ± 4 | -35 ± 4 |  |
| N#C[C@H]1SO[C@]1(F)N1C=NN1P | 134 ± 4 | -119 ± 4 |  |
| N#CC1=[S+]OC1F.[PH-]N1N=CN1 | 138 ± 9 | 87 ± 9 |  |
| N#C[C@]1(N2C=NN2P)SO[C@@H]1F | 182 ± 4 | -84 ± 4 |  |
| N=C(PN1N=CN1)[C-]1[S+]2OC12F | 203 ± 4 | -61 ± 4 | addition |
| N=C=C1SOC1(F)N1C=NN1P | 207 ± 4 | -10 ± 4 |  |

From CN/C(S)=C(/C)NO

| product | barrier (kJ/mol) | reaction energy (kJ/mol) | kind |
|---|---|---|---|
| C/N=C(\S)C(C)=N.O | 71 ± 2 | -148 ± 2 | loss of water |
| C[NH2+]/C([S-])=C(/C)NO | 131 ± 2 | 49 ± 2 | [1,3] hydrogen shift |
| CNC(=S)C(C)NO | 206 ± 2 | -80 ± 2 | [1,3] hydrogen shift |

From CCC(O)COP(=O)(O)O

| product | barrier (kJ/mol) | reaction energy (kJ/mol) | kind |
|---|---|---|---|
| CCC1COP(O)(O)(O)O1 | 110 ± 3 | 38 ± 3 |  |
| CCC1COP(=O)(O)O1.O | 256 ± 3 | 49 ± 3 | loss of water |
| CCC(CO)OP(=O)(O)O | 286 ± 3 | -1 ± 3 |  |
| CC/C=C/OP(=O)(O)O.O | 331 ± 3 | 81 ± 3 | loss of water |

From C=C(C)/C(C=O)=N\C#CCC

| product | barrier (kJ/mol) | reaction energy (kJ/mol) | kind |
|---|---|---|---|
| CCC1=C=NC(C=O)=C(C)C1 | 144 ± 3 | 6 ± 3 | ring closure (ring of 6) |

From CC(Br)C#N.CCNN(C)S

| product | barrier (kJ/mol) | reaction energy (kJ/mol) | kind |
|---|---|---|---|
| CCNN(C)SC(=N)C(C)Br | 196 ± 3 | -68 ± 3 | addition |
| C[C@H](Br)C(=N)[C@H](C)NN(C)S | 381 ± 3 | -47 ± 3 | addition |

From C[C@H]1C[C@]1(O)CN

| product | barrier (kJ/mol) | reaction energy (kJ/mol) | kind |
|---|---|---|---|
| CC(C)C(=O)CN | 285 ± 2 | -83 ± 2 |  |
| CC(C)/C(O)=C/N | 289 ± 9 | -58 ± 2 |  |
| CCCC(=O)CN | 292 ± 2 | -80 ± 2 |  |
| C=C(C)C(O)CN | 298 ± 3 | -28 ± 2 |  |
| CC1C=C1CN.O | 360 ± 2 | 165 ± 2 | loss of water |
| C=N.C[C@H]1C[C@H]1O | 449 ± 2 | 118 ± 2 |  |

From N#CC(CO)OP(=O)(O)O

| product | barrier (kJ/mol) | reaction energy (kJ/mol) | kind |
|---|---|---|---|
| N#CC1COP(O)(O)(O)O1 | 102 ± 3 | 30 ± 3 |  |
| N#C/C=C/O.O=P(O)(O)O | 211 ± 3 | 27 ± 3 |  |
| N#CC1(CO)OP1(O)(O)O | 251 ± 3 | 170 ± 3 |  |
| C=O.N=C=COP(=O)(O)O | 254 ± 3 | 221 ± 3 | loss of formaldehyde |